Isomers by computed energy, kJ/mol (gas phase, no zero-point energy; best shapes found; machine-learned potential, ±3 kJ/mol)

CC(CO)CCCC(N)=O  0
C[C@@]1(CO)CCC[C@H](N)O1  41
CCCC(C)(CO)OC=N  83
CC(O)(CO)CCCC=N  103
C/C(=C\O)CCCC(N)O  105
C/C(=C\CCC(N)O)CO  111

C=C1POC(=N)C1C  0
CC(=P)C(C)N=C=O  39
C/C=C(\C)POC#N  75